Reactions found by calculation (gas phase, electronic energies; products apart; machine-learned potential, ±0.6 kcal/mol)

C([O:3][C@@H:2](C=[CH2:1])[C@H]1CO1)#[N:4] → C(=[O:3])=[N:4][CH2:1]/C=[CH:2]/C1CO1 ([3,3] sigmatropic shift): broken C2-O3; formed C1-N4; barrier 16.8 kcal/mol   reaction energy -25.8 kcal/mol

C=C[C@H:1]([O:2]C#[N:3])[C@H:4]1CO1 → C(=[O:2])=[NH:3].C=C/[CH:1]=[C:4]1/CO1 (loss of isocyanic acid): broken C1-O2, C4-H5; formed N3-H5; barrier 38.6 kcal/mol   reaction energy -5.5 kcal/mol

N#CO[C@@H:2](C=[CH2:1])[C@H:3]1[CH2:4][O:5]1 → N#CO/[CH:2]=C/[CH2:1][CH2:4][CH:3]=[O:5] (rearrangement): broken C2-C3, C4-O5; formed C1-C4; barrier 60.1 kcal/mol   reaction energy -20.8 kcal/mol

C=C[C@H:1](OC#N)[C@H:2]1C[O:3]1 → C=C/[C:1](OC#N)=[CH:2]/C[OH:3] (rearrangement): broken C1-H4, C2-O3; formed O3-H4; barrier 67.1 kcal/mol   reaction energy -12.5 kcal/mol

CN(O)C(N[PH2:3])[CH:1]=[NH:2] → CN(O)[C@@H]1N[PH:3][C@H:1]1[NH2:2] (rearrangement): broken P3-H4; formed C1-P3, N2-H4; barrier 42.3 kcal/mol   reaction energy -1.9 kcal/mol

CN(C(NP)[CH:2]=[NH:3])[OH:1] → CN1[C@H](NP)[C@H:2]([NH2:3])[O:1]1 (rearrangement): broken O1-H4; formed O1-C2, N3-H4; barrier 44.5 kcal/mol   reaction energy 2.6 kcal/mol

CN([OH:1])[CH:2](C=[NH:3])NP → CN([OH:1])/[C:2](=C\[NH2:3])NP (rearrangement): broken O1-H4, C2-H5; formed O1-H5, N3-H4; barrier 55.9 kcal/mol   reaction energy 2.6 kcal/mol

C[N:1]([OH:2])[CH:3](C=N)NP → C/[N:1]=[C:3](/C=N)NP.[OH2:2] (loss of water): broken N1-O2, C3-H4; formed O2-H4; barrier 59.5 kcal/mol   reaction energy -33.0 kcal/mol

N=CC(NP)[N:2]([CH3:1])[OH:3] → N=CC(NP)[N:2]=[CH2:1].[OH2:3] (loss of water): broken C1-H4, N2-O3; formed O3-H4; barrier 66.0 kcal/mol   reaction energy -22.4 kcal/mol